Isomers by computed energy, eV (gas phase, electronic energies; best shapes found; machine-learned potential, ±0.03 eV)

CC(/C=C\O)CCC(=O)F  0.00
C[C@H]1CC[C@@H](F)O[C@@H]1C=O  0.04
CC(CCCF)C(=O)C=O  0.52
C[C@@H](CCC(=O)F)[C@@H]1CO1  0.58

---

CC1(O)CNC(C)(C)O1  0.00
CC(C)=NCC(C)(O)O  0.31
C=C(C)NCC(C)(O)O  0.44
C=C([CH2-])[NH2+]CC(C)(O)O  3.19

---

CCC1(CN)C=CCO1  0.00
CC[C@]12CN[C@H]1CCO2  0.20
C=C(CC)OCCC=N  0.35
C/C=C1/CNC1CCO  0.91
CCC1=CNC1CCO  0.92

---

C=C([SiH2]O)C(=O)O  0.00
O=C1OCC1[SiH2]O  0.44
O=C=C(CO)[SiH2]O  0.83
OCC#CO[SiH2]O  1.44